Retro-[4+2] cycloaddition: 10 computed examples (gas phase, no zero-point energy; products apart; closed-shell steps only)

barrier, reaction energy in kcal/mol
- CC1=C=CCNO1 → C#CC(C)=O.C=N: 9.2 ± 0.5, -35.9 ± 0.5
- CN1CC=C=NC1F → C/N=C\F.C=CC#N: 10.5 ± 0.6, -26.8 ± 0.6
- CN1CC=C=NC1F → C#C/N=C/F.C=NC: 25.7 ± 0.6, +17.9 ± 0.6
- CC1=C2CCC(C)P1CC2 → C=C1CCP=C1C.C=CC: 28.3 ± 0.7, +0.2 ± 0.7
- CC1=CCSP(C)O1 → C=CC(C)=O.CP=S: 34.4 ± 0.6, +35.2 ± 0.6
- CCC1=C=CSN(CN)C1=O → CCC#CC=S.NCN=C=O: 42.1 ± 0.8, +2.0 ± 0.8
- C=NC1=C(C)OPCO1 → C=NC(=O)C(C)=O.C=P: 47.8 ± 0.7, +23.7 ± 0.6
- C/C(Br)=C\C1(Br)CC=NOC1 → C=C(Br)/C=C(\C)Br.C=CN=O: 66.0 ± 0.8, +45.6 ± 2.1
- FC1C=C([SiH3])CCC1 → C=C.C=C([SiH3])/C=C/F: 69.2 ± 0.6, +47.8 ± 0.6
- FC1(Cl)C=NCCC1 → C=C.C=N/C=C(\F)Cl: 73.2 ± 0.6, +53.0 ± 0.6